Computed reactions, easiest found (electronic energies, gas phase; products apart; closed-shell steps only; machine-learned potential, ±0.6 kcal/mol)

C/C=C1/C[C@H](OC)[C@@H]1C
1. C/C=C1/C=CC1C.CO; activation energy 73.8 kcal/mol; ΔE +20.4 kcal/mol  (loss of methanol)

---

CC(C)(F)C#CCO
1. CC(C)=C=C(F)CO; activation energy 56.2 kcal/mol; ΔE +1.5 kcal/mol  ([1,3] shift of a group)
2. C=C(C)C#CCO.F; activation energy 58.6 kcal/mol; ΔE +12.9 kcal/mol  (loss of hydrogen fluoride)
3. CC(C)=C=C=CO.F; activation energy 67.1 kcal/mol; ΔE +16.0 kcal/mol  (loss of hydrogen fluoride)
4. CC1(C)C(F)=C1CO; activation energy 75.5 kcal/mol; ΔE +26.2 kcal/mol
5. CC(C)(F)/C=C1\CO1; activation energy 80.6 kcal/mol; ΔE +3.8 kcal/mol
6. C#CC(C)(C)F.C=O; activation energy 87.8 kcal/mol; ΔE +20.3 kcal/mol  (loss of formaldehyde)
7. CC(C)(F)C#CC=O.[H][H]; activation energy 97.0 kcal/mol; ΔE +26.0 kcal/mol  (loss of hydrogen)

---

C=C=C(F)C(O)S
1. C=C=C(F)C=S.O; activation energy 41.6 kcal/mol; ΔE +8.3 kcal/mol  (loss of water)
2. CC#CF.OC=S; activation energy 44.5 kcal/mol; ΔE +21.3 kcal/mol
3. C=C=C(F)C=O.S; activation energy 45.6 kcal/mol; ΔE +9.6 kcal/mol  (loss of hydrogen sulfide)
4. CC#CF.O=CS; activation energy 50.6 kcal/mol; ΔE +20.4 kcal/mol
5. C=C1[SH+]C(O)[C-]1F; activation energy 50.7 kcal/mol; ΔE +44.4 kcal/mol  (ring closure (ring of 4))
6. C#C/C(F)=C/O.S; activation energy 51.3 kcal/mol; ΔE +15.2 kcal/mol  (loss of hydrogen sulfide)
7. OC(S)C#CCF; activation energy 65.9 kcal/mol; ΔE +2.1 kcal/mol  ([1,3] shift of a group)
8. C=C=CF.OC=S; activation energy 72.4 kcal/mol; ΔE +11.3 kcal/mol